Reactions found by calculation (electronic energies, gas phase; products apart; closed-shell steps only)

FC(F)(F)c1ccc([CH:3]2C[CH2:1][CH2:2]2)cc1 → FC(F)(F)c1ccc([C:3](C[CH3:1])=[CH2:2])cc1 (rearrangement): broken C1–C2, C3–H4; formed C1–H4; barrier 80.2 ± 2.2 kcal/mol   reaction energy -6.6 ± 1.0 kcal/mol

N#Cc1ccc([C@@H:3]2[C@@H](CN)[CH2:1][CH2:2]2)cc1 → N#Cc1ccc([C:3](C(CN)[CH3:1])=[CH2:2])cc1 (rearrangement): broken C1–C2, C3–H4; formed C1–H4; barrier 82.4 ± 2.2 kcal/mol   reaction energy -4.3 ± 1.0 kcal/mol

BrC[CH:2](/C=C\[CH3:1])[Cl:3] → BrC/[CH:2]=C/C=[CH2:1].[ClH:3] (loss of hydrogen chloride): broken C1–H4, C2–Cl3; formed Cl3–H4; barrier 42.7 ± 0.5 kcal/mol   reaction energy 15.2 ± 0.5 kcal/mol

Cc1ccc([C@@H:2]2CC[C@@H:1]2C#[N:3])[cH:4]c1 → CC1=C[CH:4]2/C(=[CH:2]\CC[CH:1]=C=[N:3]2)C=C1 ([3,3] sigmatropic shift): broken C1–C2; formed N3–C4; barrier 52.2 ± 0.9 kcal/mol   reaction energy 43.5 ± 0.9 kcal/mol

Cc1ccc([C@@H:2]2CC[C@@H:1]2C#[N:3])[cH:4]c1 → CC1=C[CH:4]2/C(=[CH:2]/CC[CH:1]=C=[N:3]2)C=C1 ([3,3] sigmatropic shift): broken C1–C2; formed N3–C4; barrier 59.5 ± 0.9 kcal/mol   reaction energy 54.6 ± 0.9 kcal/mol

Cl[C@@H:3]1[CH2:1]C[C@@H:2]1C=[CH2:4] → Cl/[CH:3]=[CH:1]/C/[CH:2]=C\[CH3:4] (rearrangement): broken C1–H5, C2–C3; formed C4–H5; barrier 54.6 ± 2.1 kcal/mol   reaction energy -2.4 ± 0.5 kcal/mol

C/C=[C:1](\CC)[O:2]C=[S:3] → C/C=[C:1](\CC)[S:3]C=[O:2] ([1,3] shift of a group): broken C1–O2; formed C1–S3; barrier 41.6 ± 0.6 kcal/mol   reaction energy -11.3 ± 0.6 kcal/mol

CC/C(=[CH:1]\C)[O:2][CH:3]=S → CCC([CH:1](C)[CH:3]=S)=[O:2] ([1,3] shift of a group): broken O2–C3; formed C1–C3; barrier 45.7 ± 0.6 kcal/mol   reaction energy -11.3 ± 0.6 kcal/mol

CC/[C:2](=[CH:1]\C)[O:3]C=[S:4] → C(=[O:3])[SH:4].CC[C:2]#[C:1]C (fragmentation): broken C1–H5, C2–O3; formed S4–H5; barrier 51.1 ± 0.6 kcal/mol   reaction energy 22.9 ± 0.6 kcal/mol

CC/[C:2](=C\[CH3:1])O[CH:3]=[S:4] → CC[C@:2]1(C=[CH2:1])O[C@H:3]1[SH:4] (rearrangement): broken C1–H5; formed C2–C3, S4–H5; barrier 53.6 ± 0.6 kcal/mol   reaction energy 13.9 ± 0.6 kcal/mol

C/C=[C:1](\[CH2:2]C)[O:3]C=[S:4] → C(=[O:3])[SH:4].CC=[C:1]=[CH:2]C (fragmentation): broken C1–O3, C2–H5; formed S4–H5; barrier 53.8 ± 0.6 kcal/mol   reaction energy 24.9 ± 0.6 kcal/mol

C/[CH:1]=C(/O[CH:3]=[S:4])[CH2:2]C → C[CH:1]1/C(=[CH:2]/C)O[CH2:3][S:4]1 (rearrangement): broken C2–H5; formed C1–S4, C3–H5; barrier 62.6 ± 2.1 kcal/mol   reaction energy -7.4 ± 0.6 kcal/mol